Calculated relative energies of isomers, kJ/mol (gas phase, electronic energies; best shapes found; ±3 kJ/mol)

CBSCCCC < CCCB(C)CS < CBC(CC)CS
0, 50, 106

CC(C)(C)/C(=C/Br)CBr < CC(C)(C)/C=C(/Br)CBr < CC1(C)CC1(CBr)CBr < CC(C)(C)[C@@]1(Br)C[C@@H]1Br < CC(C)(C)C1[C@@H](Br)[C@@H]1Br
0, 10, 12, 42, 43